Isomers, calculated energies in kcal/mol (gas phase, electronic energies; best shapes found; machine-learned potential)

FCC1CC(F)=CN1 < FCC1=[NH+][CH-]C(F)C1 < C=C(F)[CH-]/[NH+]=C\CF
0.0, 22.7 ± 0.6, 30.9 ± 0.6

---

C=C1CB(CCl)CC1C < C=C=CB(CCl)CCC < C#CCB(CCl)CCC
0.0, 22.7 ± 0.7, 28.2 ± 0.7

---

CC(=O)CCC(C=O)ON < CC(=O)CC/C(=C\O)ON < C=C(O)CC/C(=C\O)ON
0.0, 4.8 ± 0.7, 20.7 ± 0.7

---

C[C@@H](CC=N)[C@](O)(F)Cl < C[C@]1([C@](O)(F)Cl)C[C@@H]1N < C[C@]1(CCN)O[C@@]1(F)Cl
0.0, 10.0 ± 0.6, 21.7 ± 0.6

---

C=C1NCC=C(O)C1=O < C=CC(=O)C(=O)C(=C)N < C=CC(=O)C(=O)C(C)=N < [NH2+]=C1CCC=C([O-])C1=O < C=CC1(O)CC(=N)C1=O < C=C1[NH2+]CC=C([O-])C1=O
0.0, 11.8 ± 0.6, 12.8 ± 0.6, 25.4 ± 2.1, 29.8 ± 0.6, 50.5 ± 0.6

---

CC[C@H]1CCC=C(N)[C@@H]1O < C=C/C(N)=C(/O)C(C)CC < C=C[C@H](N)C(=O)[C@H](C)CC < C/C=C(N)\C(O)=C(/C)CC < C/C=C(N)\C(O)=C(\C)CC < CC[C@H](C)[C@]1(O)C(=N)[C@H]1C
0.0, 11.4 ± 0.7, 13.2 ± 0.7, 13.4 ± 0.7, 13.9 ± 0.7, 38.2 ± 0.7